Isomers by computed energy, kJ/mol (gas phase, electronic energies; best shapes found; machine-learned potential, ±3 kJ/mol)

CP(C)C1=CCC(C=O)CN1  0
C[C@H]1[C@@H](C=O)C=N[C@H]1P(C)C  10
C=CC(N/C=C/C=O)P(C)C  63
CP(C)/C=C\CC(C=N)C=O  70
C=C[C@]1(P(C)C)N[C@@H]1/C=C\O  152
C[C@H]1OC=C=CN[C@H]1P(C)C  204